Computed reactions, easiest found (gas phase, no zero-point energy; products apart; from a machine-learned potential, ±0.7 kcal/mol)

reactant: C=C(C)/C(CC)=N/C(C)O
product: C=C(C)C(=N)CC.CC=O
barrier: 44.7 kcal/mol
reaction energy: 11.7 kcal/mol

reactant: C=C(C)/C(CC)=N/C(C)O
product: C=C(C)C(=C/C)/N=C/C.O
barrier: 62.1 kcal/mol
reaction energy: 13.6 kcal/mol

reactant: C=C(C)/C(CC)=N/C(C)O
product: C.C=C(C)/C(CC)=N/C=O
barrier: 91.7 kcal/mol
reaction energy: 6.0 kcal/mol